Computed reactions, easiest found (gas phase, no zero-point energy; reactants and products apart; closed-shell steps only; from a machine-learned potential)

From COCC(C)(C)C(C)=O
  CC=O.COC=C(C)C   barrier 74 ± 1 kcal/mol   ΔE = 26 ± 1 kcal/mol
  COC=C(C)C.C[C]O   barrier 87 ± 1 kcal/mol   ΔE = 77 ± 1 kcal/mol
  C=O.CC(=O)C(C)(C)C   barrier 90 ± 2 kcal/mol   ΔE = 9 ± 1 kcal/mol
  C=C=O.COCC(C)C   barrier 90 ± 1 kcal/mol   ΔE = 29 ± 1 kcal/mol
  C.C=C(C)C(C)=O.C=O   barrier 96 ± 1 kcal/mol   ΔE = 28 ± 1 kcal/mol

From C=CNC#CS.OSC1CO1
  C=CN/C(=C\S)OSC1CO1   barrier 33 ± 1 kcal/mol   ΔE = -33 ± 1 kcal/mol
  C=CN=C=CS.OSC1CO1   barrier 45 ± 1 kcal/mol   ΔE = -9 ± 1 kcal/mol